Calculated reactions (electronic energies, gas phase; relative to separate molecules; closed-shell steps only; machine-learned potential)

# C=NC1(Cl)CCC(C)=C=C1S
1. C=NC1(Cl)CCC(C)=CC1=S; barrier 24.8 ± 0.8 kcal/mol
2. CC1=CCC2(Cl)C(S)=C1N2C; barrier 54.8 ± 0.8 kcal/mol

---

# C=C(Cl)C(C)=O.CB1CC1N
1. CB1CC1NC/C(Cl)=C(/C)O; barrier 15.9 ± 0.8 kcal/mol
2. C=C(Cl)[B-](C)(CC=[NH2+])C(C)=O; barrier 21.8 ± 0.9 kcal/mol

---

# CC(C)/C(N)=C/N(C)O
1. C/N=C\C(=N)C(C)C.O; barrier 25.3 ± 0.6 kcal/mol
2. C/N=C\C(N)=C(C)C.O; barrier 79.7 ± 0.7 kcal/mol

---

# C/N=C(\N)CS.CC(F)SC=O
1. C=N[C@](N)(CS)[C@@H](O)S[C@@H](C)F; barrier 45.6 ± 0.9 kcal/mol

---

# COP1CC(C)C=C(S)O1
1. COP(O)CC(C)C=C=S; barrier 42.3 ± 0.7 kcal/mol
2. COP1CC(C)CC(=S)O1; barrier 49.2 ± 0.7 kcal/mol
3. COPC/C(C)=C\C(=O)S; barrier 68.9 ± 0.7 kcal/mol
4. CO/P=C/C(C)/C=C(\O)S; barrier 71.0 ± 0.7 kcal/mol

---

# [S-]CCl
1. S[CH-]Cl; barrier 65.2 ± 0.2 kcal/mol

---

# CC1CO/C(=C(/F)Cl)S1
1. C=CCOC(=S)C(F)Cl; barrier 56.5 ± 0.6 kcal/mol
2. C=CCO/C(S)=C(/F)Cl; barrier 67.5 ± 2.1 kcal/mol
3. C/C=C\OC(=S)C(F)Cl; barrier 70.2 ± 2.1 kcal/mol

---

# C=C=C1C(C)=NCCC1O
1. CC#C/C(C)=N\CCC=O; barrier 43.3 ± 0.7 kcal/mol
2. C=CC1=C(C)N=CCC1O; barrier 60.8 ± 0.7 kcal/mol
3. C#CC1=CCCN=C1C.O; barrier 65.3 ± 0.7 kcal/mol
4. C=C=C1C(=C)NCCC1O; barrier 66.5 ± 0.7 kcal/mol
5. C=C=NCCC(O)C#CC; barrier 74.9 ± 0.7 kcal/mol
6. C=C=C(C=O)/C(C)=N\CC; barrier 91.8 ± 0.7 kcal/mol

---

# C#C/C=C(\N)O
1. C#C/C=C(\[NH3+])[O-]; barrier 39.9 ± 0.4 kcal/mol
2. C=C=CC(=N)O; barrier 44.1 ± 0.4 kcal/mol

---

# C=C[C@H]1[C@H](C)CC[C@]1(F)S
1. C=C[C@@H]1C(=S)CC[C@H]1C.F; barrier 44.5 ± 0.7 kcal/mol
2. C=CCC(C)CCC(F)=S; barrier 74.6 ± 0.7 kcal/mol
3. C=C[C@H](C(F)=S)[C@H](C)CC; barrier 76.1 ± 0.7 kcal/mol

---

# NNc1c[nH]c(N)n1
1. NNC1=NC(N)=NC1; barrier 45.0 ± 0.6 kcal/mol
2. NNC1=NC(N)N=C1; barrier 50.5 ± 0.6 kcal/mol
3. NNc1cnc([NH3+])[n-]1; barrier 56.4 ± 0.6 kcal/mol
4. N=c1[nH]cc(NN)[nH]1; barrier 59.9 ± 0.6 kcal/mol
5. N[N-]c1c[nH]c(N)[nH+]1; barrier 65.6 ± 0.6 kcal/mol
6. N=C1[N-]C(NN)=C[NH2+]1; barrier 73.3 ± 0.6 kcal/mol
7. N=C1N=C(NN)CN1; barrier 87.2 ± 0.6 kcal/mol

---

# CO[C@H]1CN=C[C@@](N)(NO)C1
1. COC1CN=C/C(=N/O)C1.N; barrier 56.6 ± 0.8 kcal/mol